Easiest reactions found, calculated (gas phase, no zero-point energy; relative to separate molecules; from a machine-learned potential, ±0.7 kcal/mol)

reactant: N.N#Cc1ccc(F)cc1
product: N=C(N)c1ccc(F)cc1
barrier: 54.7 kcal/mol
reaction energy: -10.3 kcal/mol

reactant: N.N#Cc1ccc(F)cc1
product: N#CC1=CCC(N)(F)C=C1
barrier: 62.3 kcal/mol
reaction energy: 12.7 kcal/mol

reactant: N.N#Cc1ccc(F)cc1
product: N#C[C@H]1C=CC(F)=C[C@@H]1N
barrier: 63.8 kcal/mol
reaction energy: 22.0 kcal/mol

reactant: N.N#Cc1ccc(F)cc1
product: N=C=C1C=CC(F)=CC1N
barrier: 69.1 kcal/mol
reaction energy: 40.9 kcal/mol

reactant: N.N#Cc1ccc(F)cc1
product: N#CC1=CC=C(F)C(N)C1
barrier: 69.6 kcal/mol
reaction energy: 16.3 kcal/mol

reactant: N.N#Cc1ccc(F)cc1
product: N#CC1=C[C@H](N)[C@@H](F)C=C1
barrier: 74.5 kcal/mol
reaction energy: 19.6 kcal/mol